Loss of acetaldehyde: 12 computed examples (electronic energies, gas phase; products apart; closed-shell steps only; ±0.5 kcal/mol)

reaction energy in kcal/mol
C=C=C(CO)C(C)O | C=C=CCO.CC=O | 16
CN[C@@](C)(O)[C@@H](Cl)[C@@H](C)O | CC=O.CNC(C)(O)CCl | 15
CCCN(C)[C@@H](CN)[C@@H](C)O | CC=O.CCCN(C)CCN | 14
C[C@@H](O)[C@H](CO)OCO | CC=O.OCCOCO | 17
C/C=C(\OC)[C@@H](O)[C@@H](C)O | C/C=C(/CO)OC.CC=O | 17
CC(=O)CCC(C)(C)O | C=CC(C)(C)O.CC=O | 33
CCOC(=C=S)C(C)Cl | CC(Cl)C#CS.CC=O | 17
C=C/C(=C/OC)C(C)O | C=C/C=C/OC.CC=O | 13
COCC#COC(C)O | CC=O.COCC=C=O | -17
C[C@@H](O)O[C@@]1(C)CN1 | CC1(O)CN1.CC=O | 14
C=C=C(CO)C(C)O | CC#CCO.CC=O | 14
CSC(C)(CN)C(C)=O | C=C(CN)SC.CC=O | 29